Calculated reaction energies (gas phase, electronic energies; products in contact)

CCS/C(N=O)=C1\[BH2-][S+]=C1F

| product | reaction energy (kcal/mol) | kind |
|---|---|---|
| CCSC1=[N+]([O-])[C@@]2(F)SB[C@@H]12 | -24.0 ± 2.1 |  |
| CCS/C(N=O)=C1\BSC1F | -21.2 ± 2.1 | hydrogen shift |

CC=C=C(C)N(C)SSN

| product | reaction energy (kcal/mol) | kind |
|---|---|---|
| CC=C=C(C)N(C)[S-].[NH2+]=S | 39.2 ± 2.1 | dissociation |
| C/C=C\C1(C)NSSN1C | -11.8 ± 0.7 |  |
| C=C/[C-]=C(/C)[NH+](C)SSN | 56.8 ± 0.7 | [1,5] hydrogen shift |
| C/C=C(C)\C(C)=N\SSN | -22.1 ± 0.7 | [1,3] shift of a group |